Computed reactions, easiest found (gas phase, electronic energies; relative to separate molecules; products apart, ions in contact; closed-shell steps only; machine-learned potential)

reactant: CC1=C2OC(=N)C2CN1
product: CC(=C=O)NCC=C=N
barrier: 29 ± 1 kcal/mol
reaction energy: 3 ± 1 kcal/mol

reactant: CC1=C2OC(=N)C2CN1
product: CC1=NC[C@@H]2[C@@]3(N)O[C@@]123
barrier: 49 ± 1 kcal/mol
reaction energy: 24 ± 1 kcal/mol

reactant: CC1=C2OC(=N)C2CN1
product: CC1=NCC=C1OC=N
barrier: 80 ± 1 kcal/mol
reaction energy: -33 ± 1 kcal/mol


reactant: C=CCC(NO)OCC
product: C=CC/C=N/O.CCO
barrier: 56 ± 1 kcal/mol
reaction energy: 7 ± 1 kcal/mol

reactant: C=CCC(NO)OCC
product: C=CCC(=N)OCC.O
barrier: 66 ± 1 kcal/mol
reaction energy: -38 ± 1 kcal/mol

reactant: C=CCC(NO)OCC
product: CCOC1CCCON1
barrier: 73 ± 1 kcal/mol
reaction energy: -10 ± 1 kcal/mol


reactant: CC=C=C(OCC)C(C)C
product: CC=O.CCC#CC(C)C
barrier: 50 ± 1 kcal/mol
reaction energy: 7 ± 1 kcal/mol

reactant: CC=C=C(OCC)C(C)C
product: C=CC.CCC#COCC
barrier: 70 ± 1 kcal/mol
reaction energy: 37 ± 1 kcal/mol

reactant: CC=C=C(OCC)C(C)C
product: CC=C=C=C(C)C.CCO
barrier: 83 ± 1 kcal/mol
reaction energy: 24 ± 1 kcal/mol

reactant: CC=C=C(OCC)C(C)C
product: CCC1=C(C(C)C)OCC1
barrier: 88 ± 1 kcal/mol
reaction energy: -30 ± 1 kcal/mol

reactant: CC=C=C(OCC)C(C)C
product: CC=C=CC(C)(C)OCC
barrier: 116 ± 1 kcal/mol
reaction energy: 2 ± 1 kcal/mol


reactant: C[C@@H](O)[C@H]1C(=O)O[C@@H]1C
product: C/C=C/C(C)O.O=C=O
barrier: 41 ± 1 kcal/mol
reaction energy: -9 ± 1 kcal/mol

reactant: C[C@@H](O)[C@H]1C(=O)O[C@@H]1C
product: CC(O)C=C=O.CC=O
barrier: 59 ± 1 kcal/mol
reaction energy: 33 ± 1 kcal/mol

reactant: C[C@@H](O)[C@H]1C(=O)O[C@@H]1C
product: C/C=C\C(C)OC(=O)O
barrier: 67 ± 1 kcal/mol
reaction energy: -8 ± 1 kcal/mol

reactant: C[C@@H](O)[C@H]1C(=O)O[C@@H]1C
product: C[C@@H](O)C(=C=O)[C@@H](C)O
barrier: 83 ± 1 kcal/mol
reaction energy: 19 ± 1 kcal/mol

reactant: C[C@@H](O)[C@H]1C(=O)O[C@@H]1C
product: C[C@@H](O)C1=C(O)O[C@@H]1C
barrier: 93 ± 1 kcal/mol
reaction energy: 32 ± 1 kcal/mol


reactant: C=C(CC)/C(Cl)=C/SCC
product: C=C.C=C(CC)C(Cl)C=S
barrier: 55 ± 1 kcal/mol
reaction energy: 30 ± 1 kcal/mol

reactant: C=C(CC)/C(Cl)=C/SCC
product: C=C(Cl)C(=C)CC.CC=S
barrier: 74 ± 2 kcal/mol
reaction energy: 23 ± 1 kcal/mol

reactant: C=C(CC)/C(Cl)=C/SCC
product: CCS/C=C(\Cl)C1(C)CC1
barrier: 74 ± 2 kcal/mol
reaction energy: 6 ± 1 kcal/mol


reactant: CNC1(Br)CNO1
product: C/[NH+]=C1/CNO1.[Br-]
barrier: 13 ± 1 kcal/mol
reaction energy: -1 ± 1 kcal/mol

reactant: CNC1(Br)CNO1
product: C/[NH+]=C(\Br)CN[O-]
barrier: 41 ± 2 kcal/mol
reaction energy: 37 ± 2 kcal/mol

reactant: CNC1(Br)CNO1
product: C=N.CNC(=O)Br
barrier: 41 ± 1 kcal/mol
reaction energy: -45 ± 1 kcal/mol

reactant: CNC1(Br)CNO1
product: C/N=C(\Br)CNO
barrier: 46 ± 1 kcal/mol
reaction energy: -12 ± 1 kcal/mol


reactant: CC1=CN[C@@H](N)C[C@@H]1C
product: C[C@H](C=N)[C@@H](C)CC=N
barrier: 51 ± 1 kcal/mol
reaction energy: 16 ± 1 kcal/mol

reactant: CC1=CN[C@@H](N)C[C@@H]1C
product: CC1=CN=CCC1C.N
barrier: 53 ± 1 kcal/mol
reaction energy: 14 ± 1 kcal/mol

reactant: CC1=CN[C@@H](N)C[C@@H]1C
product: C=C(C)/C(C)=C\N[CH-][NH3+]
barrier: 86 ± 1 kcal/mol
reaction energy: 82 ± 1 kcal/mol


reactant: BNC(=C)C.OCN=C=S
product: CC1=[NH+][BH2-]N(CO)C(=S)C1
barrier: 7 ± 1 kcal/mol
reaction energy: -38 ± 1 kcal/mol

reactant: BNC(=C)C.OCN=C=S
product: BNC(C)CC(=S)/N=C\O
barrier: 36 ± 1 kcal/mol
reaction energy: -22 ± 1 kcal/mol

reactant: BNC(=C)C.OCN=C=S
product: BNC(C)CC(=S)/N=C/O
barrier: 36 ± 1 kcal/mol
reaction energy: -20 ± 1 kcal/mol

reactant: BNC(=C)C.OCN=C=S
product: BNC(=C)CN(C=S)CO
barrier: 53 ± 1 kcal/mol
reaction energy: -11 ± 1 kcal/mol


reactant: [BH3-]/[O+]=C(/Cl)CC1CCC1
product: BOC(Cl)CC1CCC1
barrier: 15 ± 1 kcal/mol
reaction energy: -36 ± 1 kcal/mol

reactant: [BH3-]/[O+]=C(/Cl)CC1CCC1
product: [BH3-]/[O+]=C(/Cl)CC(=C)CC
barrier: 81 ± 2 kcal/mol
reaction energy: -5 ± 1 kcal/mol


reactant: CC1CC(S)=C=CN1
product: CC1CC(=S)C=CN1
barrier: 19 ± 1 kcal/mol
reaction energy: -49 ± 1 kcal/mol

reactant: CC1CC(S)=C=CN1
product: CC1CC([S-])=C=C[NH2+]1
barrier: 35 ± 1 kcal/mol
reaction energy: 20 ± 1 kcal/mol

reactant: CC1CC(S)=C=CN1
product: C#CC(=C)S.CC=N
barrier: 40 ± 1 kcal/mol
reaction energy: 17 ± 1 kcal/mol

reactant: CC1CC(S)=C=CN1
product: C=CC.N=CC#CS
barrier: 51 ± 1 kcal/mol
reaction energy: 19 ± 1 kcal/mol


reactant: [N-]1OC2[S+]3OC123
product: [O-]c1noc[s+]1
barrier: 15 ± 1 kcal/mol
reaction energy: -74 ± 1 kcal/mol

reactant: [N-]1OC2[S+]3OC123
product: N#COSC=O
barrier: 18 ± 2 kcal/mol
reaction energy: -82 ± 1 kcal/mol

reactant: [N-]1OC2[S+]3OC123
product: O=NC12[CH-][S+]1O2
barrier: 23 ± 1 kcal/mol
reaction energy: -26 ± 1 kcal/mol


reactant: C=NC(C)(CF)OC
product: C/N=C(\C)CF.C=O
barrier: 47 ± 1 kcal/mol
reaction energy: 12 ± 1 kcal/mol

reactant: C=NC(C)(CF)OC
product: C/N=C(/C)CF.C=O
barrier: 48 ± 1 kcal/mol
reaction energy: 13 ± 1 kcal/mol

reactant: C=NC(C)(CF)OC
product: C#[N+][C-](C)CF.CO
barrier: 65 ± 1 kcal/mol
reaction energy: 47 ± 1 kcal/mol

reactant: C=NC(C)(CF)OC
product: C=NC(=C)CF.CO
barrier: 65 ± 1 kcal/mol
reaction energy: 21 ± 1 kcal/mol

reactant: C=NC(C)(CF)OC
product: C=N/C(C)=C\F.CO
barrier: 68 ± 1 kcal/mol
reaction energy: 20 ± 1 kcal/mol

reactant: C=NC(C)(CF)OC
product: CO[C@@]1(C)NC[C@H]1F
barrier: 72 ± 1 kcal/mol
reaction energy: 4 ± 1 kcal/mol